Calculated start, saddle point and product (gas phase, no zero-point energy; ±0.8 kcal/mol)

COC(=O)C[N+](=O)OC(C)(C)C → COC(=O)CN=O.C[O+]=C(C)C

Start (Å)
C 0.84 1.55 1.04
C 0.46 0.61 2.19
O 0.24 -0.56 2.02
O 0.43 1.29 3.30
C 0.08 0.52 4.49
N 0.91 0.71 -0.18
O -0.24 0.51 -0.71
O 1.93 0.25 -0.57
H 0.09 2.31 0.88
H 1.83 1.97 1.19
H -0.93 0.14 4.38
H 0.78 -0.30 4.61
H 0.15 1.22 5.31
C 0.13 -1.86 -1.41
C -0.39 -0.53 -1.89
C -1.90 -0.51 -2.02
C 0.31 0.06 -3.09
H -0.25 -2.62 -2.09
H 1.22 -1.92 -1.42
H -0.24 -2.08 -0.41
H -2.37 -0.88 -1.12
H -2.26 0.49 -2.24
H -2.17 -1.16 -2.85
H -0.05 1.06 -3.31
H 1.39 0.06 -2.98
H 0.07 -0.58 -3.94

Saddle point (Å), 59 kcal/mol above the start
C 1.21 1.69 1.14
C 0.67 0.65 2.11
O 0.44 -0.49 1.80
O 0.54 1.19 3.31
C 0.09 0.29 4.35
N 1.17 1.08 -0.20
O -0.60 0.50 -1.03
O 2.18 0.65 -0.64
H 0.57 2.57 1.13
H 2.24 1.95 1.39
H -0.92 -0.05 4.11
H 0.77 -0.55 4.42
H 0.09 0.88 5.25
C 0.03 -1.82 -1.28
C -0.35 -0.49 -1.86
C -2.15 -0.35 -1.80
C 0.11 -0.15 -3.25
H -0.27 -2.63 -1.95
H 1.12 -1.84 -1.21
H -0.39 -1.95 -0.29
H -2.52 -0.71 -0.85
H -2.52 0.61 -2.13
H -2.18 -1.10 -2.59
H -0.36 0.77 -3.61
H 1.19 0.01 -3.21
H -0.09 -0.97 -3.93

Product (Å), -10 kcal/mol from the start
C 1.30 1.58 1.07
C 0.39 0.71 1.90
O -0.25 -0.22 1.45
O 0.41 1.09 3.15
C -0.41 0.32 4.06
N 1.39 1.04 -0.31
O -1.30 -0.01 -2.05
O 2.52 1.03 -0.74
H 0.85 2.57 0.98
H 2.29 1.68 1.51
H -1.45 0.37 3.74
H -0.08 -0.71 4.06
H -0.28 0.78 5.03
C 0.22 -1.75 -1.42
C -0.17 -0.56 -2.19
C -2.27 -0.52 -1.09
C 0.71 0.01 -3.22
H -0.46 -2.57 -1.67
H 1.24 -2.04 -1.65
H 0.11 -1.55 -0.35
H -1.83 -0.49 -0.10
H -3.11 0.15 -1.18
H -2.55 -1.53 -1.38
H 0.27 0.90 -3.67
H 1.68 0.23 -2.78
H 0.87 -0.76 -3.98

Changing bonds at start, saddle and product (Å; atoms numbered as listed): N6–O7 1.28, 2.04, 3.37; C15–C16 1.51, 1.80, 2.38; O7–C16 2.35, 1.92, 1.46


CC#CN(Cl)N=C=C=NC → CC#C/N=N/C(Cl)=C=NC ([1,3] shift of a group)

Start (Å)
C 2.76 1.21 -3.65
C 1.91 1.11 -2.47
C 1.23 1.02 -1.48
N 0.46 1.00 -0.36
Cl -1.22 1.40 -0.66
N 0.72 -0.03 0.50
C -0.21 -0.45 1.24
C -0.71 -1.18 2.17
N -1.32 -1.82 3.03
C -2.75 -1.62 3.25
H 2.71 2.22 -4.06
H 2.45 0.51 -4.42
H 3.79 1.00 -3.39
H -3.25 -2.57 3.11
H -3.17 -0.87 2.57
H -2.89 -1.31 4.28

Saddle point (Å), 15 kcal/mol above the start
C 2.89 1.05 -3.74
C 2.15 0.93 -2.50
C 1.54 0.79 -1.46
N 0.79 0.88 -0.36
Cl -1.16 2.15 0.04
N 0.62 -0.06 0.45
C -0.30 -0.03 1.32
C -0.93 -0.77 2.20
N -1.56 -1.31 3.07
C -2.94 -1.73 3.18
H 2.80 2.06 -4.14
H 2.52 0.35 -4.49
H 3.95 0.85 -3.57
H -2.98 -2.81 3.08
H -3.55 -1.26 2.42
H -3.30 -1.46 4.17

Product (Å), -42 kcal/mol from the start
C 3.04 0.58 -3.51
C 2.10 0.83 -2.43
C 1.33 1.00 -1.51
N 0.48 1.38 -0.52
Cl -1.25 2.42 1.52
N 0.09 0.42 0.21
C -0.75 0.79 1.23
C -1.20 -0.18 2.04
N -1.52 -1.01 2.84
C -2.70 -1.87 2.79
H 3.19 1.47 -4.11
H 2.67 -0.22 -4.16
H 4.00 0.27 -3.11
H -2.36 -2.90 2.71
H -3.35 -1.62 1.96
H -3.23 -1.76 3.73

Changing bonds at start, saddle and product (Å; atoms numbered as listed): N4–Cl5 1.76, 2.37, 2.88; Cl5–C7 2.84, 2.68, 1.73